Easiest reactions found, calculated (gas phase, electronic energies; relative to the pair in contact; products in contact)

**C1=CC1.[O-]O**

| product | barrier (kcal/mol) | reaction energy (kcal/mol) |
|---|---|---|
| OO.[C-]1=CC1 | 0.4 ± 0.2 | -3.8 ± 0.2 |
| [CH-]=CCOO | 27.2 ± 0.2 | -25.2 ± 0.2 |
| C=CCO[O-] | 39.5 ± 0.2 | -43.5 ± 0.2 |

**FC(F)(F)c1ccc(C2=CC2)cc1.[O-]O**

| product | barrier (kcal/mol) | reaction energy (kcal/mol) |
|---|---|---|
| FC(F)(F)c1[c-]cc(C2=CC2)cc1.OO | 5.2 ± 1.1 | 2.7 ± 1.1 |
| [CH-]=C(COO)c1ccc(C(F)(F)F)cc1 | 20.5 ± 1.1 | -27.2 ± 1.1 |

**CS(=O)(=O)C1=CC1.[OH-]**

| product | barrier (kcal/mol) | reaction energy (kcal/mol) |
|---|---|---|
| CS(=O)([O-])=C1C=C1.O | 13.3 ± 0.6 | 7.1 ± 0.6 |

**CC1=CC1.[OH-]**

| product | barrier (kcal/mol) | reaction energy (kcal/mol) |
|---|---|---|
| C[C-]1CC1O | 14.2 ± 0.2 | -10.3 ± 0.2 |
| [CH2-]/C(C)=C/O | 29.0 ± 0.2 | -22.5 ± 2.0 |

**CCC1=CC1.[OH-]**

| product | barrier (kcal/mol) | reaction energy (kcal/mol) |
|---|---|---|
| C[CH-]C1=CC1.O | 4.0 ± 0.2 | -6.1 ± 0.2 |
| CCC1(O)[CH-]C1 | 10.0 ± 0.2 | -12.6 ± 0.3 |
| O.[CH2-]C#CCC | 37.1 ± 0.3 | -24.2 ± 0.2 |

**C1=C(Oc2ccccc2)C1.[OH-]**

| product | barrier (kcal/mol) | reaction energy (kcal/mol) |
|---|---|---|
| OC1(Oc2ccccc2)[CH-]C1 | 7.8 ± 0.5 | -22.0 ± 0.4 |
| OC1C[C-]1Oc1ccccc1 | 10.7 ± 0.4 | -23.0 ± 0.4 |

**BrC1=CC1.[OH-]**

| product | barrier (kcal/mol) | reaction energy (kcal/mol) |
|---|---|---|
| OC1=CC1.[Br-] | 3.7 ± 0.3 | -76.0 ± 0.6 |

**COCC1=CC1.[OH-]**

| product | barrier (kcal/mol) | reaction energy (kcal/mol) |
|---|---|---|
| CO[CH-]C1=CC1.O | 3.8 ± 0.3 | -6.0 ± 0.3 |
| COCC1(O)[CH-]C1 | 13.8 ± 0.3 | -10.5 ± 0.3 |
| [CH-]=C(CO)COC | 29.5 ± 0.3 | -23.9 ± 0.3 |